Computed reactant, transition state and product (gas phase, no zero-point energy; from a machine-learned potential, ±2 kJ/mol)

[BH3-][O+]1CC1C=O → BOCCC=O

Reactant (Å):
C 1.509 -1.146 0.890
O 2.564 -1.642 0.593
C 0.785 -0.213 -0.023
C 0.242 1.039 0.519
O -0.625 -0.089 0.291
H 1.015 -1.329 1.859
H 0.994 -0.277 -1.082
H 0.073 1.855 -0.166
H 0.367 1.267 1.567
B -1.650 0.022 -1.028
H -1.811 -1.131 -1.312
H -0.994 0.659 -1.816
H -2.590 0.600 -0.561

Transition state (Å), 171 kJ/mol above it:
C 0.641 -1.190 1.152
O 0.734 -2.390 1.234
C 0.478 -0.551 -0.184
C 1.003 0.799 -0.361
O -0.164 1.195 0.335
H 0.721 -0.513 2.011
H 0.213 -1.202 -1.002
H 1.901 1.050 0.198
H 1.036 1.144 -1.392
B -1.479 0.617 -0.373
H -1.470 -0.613 -0.168
H -1.399 0.851 -1.554
H -2.419 1.057 0.220

Product (Å), at -261 kJ/mol:
C 0.716 -1.453 1.214
O 1.078 -2.557 1.539
C 0.457 -1.060 -0.221
C 0.480 0.437 -0.436
O -0.579 1.032 0.309
H 0.550 -0.668 1.970
H 1.194 -1.558 -0.851
H 1.413 0.867 -0.071
H 0.376 0.681 -1.494
B -1.522 1.781 -0.287
H -0.524 -1.449 -0.500
H -1.481 1.961 -1.468
H -2.366 2.238 0.414

Bond lengths, start to saddle to product (Å; atoms in order): C3-O5 1.45, 1.93, 2.39; B10-H11 1.20, 1.25, 3.39; C3-H11 3.04, 1.95, 1.09


C[C@@H]1CC=C(Cl)[C@@H]1N=O → CC1C=CC(Cl)=C1.N=O

Reactant (Å):
C 0.554 1.905 0.102
C -0.284 0.658 0.333
C 0.341 -0.359 1.310
C -0.230 -1.675 0.861
C -0.764 -1.558 -0.353
Cl -1.468 -2.820 -1.281
C -0.611 -0.187 -0.923
N 0.520 -0.057 -1.916
O 1.282 -0.990 -1.927
H 1.545 1.655 -0.275
H 0.677 2.443 1.042
H 0.082 2.576 -0.615
H -1.251 0.950 0.744
H 1.431 -0.367 1.222
H 0.101 -0.121 2.345
H -0.180 -2.592 1.428
H -1.480 0.187 -1.462

Transition state (Å), 149 kJ/mol above it:
C 0.201 1.962 -0.200
C -0.574 0.759 0.320
C 0.248 -0.274 1.097
C -0.178 -1.545 0.694
C -1.004 -1.379 -0.478
Cl -1.586 -2.713 -1.394
C -1.224 -0.077 -0.746
N 2.395 -0.749 -0.340
O 1.944 -1.811 -0.533
H 0.985 1.651 -0.890
H 0.667 2.504 0.624
H -0.459 2.651 -0.725
H -1.360 1.117 0.998
H 1.454 -0.206 0.480
H 0.533 -0.073 2.123
H -0.000 -2.486 1.186
H -1.776 0.317 -1.584

Product (Å), at 85 kJ/mol:
C 0.202 1.987 0.086
C -0.708 0.840 0.521
C -0.040 -0.199 1.382
C -0.222 -1.423 0.855
C -0.983 -1.268 -0.387
Cl -1.420 -2.601 -1.374
C -1.264 0.026 -0.612
N 2.332 -1.085 -1.257
O 2.069 -2.261 -1.151
H 1.046 1.620 -0.497
H 0.591 2.520 0.953
H -0.347 2.697 -0.530
H -1.546 1.263 1.091
H 1.768 -0.566 -0.536
H 0.480 0.034 2.298
H 0.118 -2.370 1.239
H -1.809 0.430 -1.451

Changing bonds at start, saddle and product (Å; atoms numbered as listed): C3-H14 1.09, 1.36, 2.66; C7-N8 1.51, 3.70, 3.82; N8-H14 3.28, 1.36, 1.05